Loss of hydrogen fluoride, calculated barrier and reaction energy (gas phase, no zero-point energy; products apart; closed-shell steps only; machine-learned potential, ±0.6 kcal/mol)

(barrier, reaction energy; kcal/mol)
C#C[C@H]1CC[C@](F)(Br)C1 | C#CC1C=C(Br)CC1.F | 62.3 | 14.4
CC[C@](C)(S)[C@@H](C)F | C=CC(C)(S)CC.F | 59.4 | 16.7
CCCC=C=NC(C)F | C=CN=C=CCCC.F | 65.9 | 18.1
CO[C@H](Cl)[C@@](C)(N)F | CO/C(Cl)=C(\C)N.F | 43.9 | 19.2
NC1=C(F)CC1F | F.NC1=C(F)C=C1 | 75.0 | 53.9
N[C@H]1C[C@H]1[C@H](N)F | F.N=C[C@@H]1C[C@@H]1N | 35.0 | 14.6
C[C@]1(S)C[C@@H](F)C1=O | CC1(S)C=CC1=O.F | 67.8 | 10.2
C=C(F)C#CC#CBNC | C#CC#CC#CBNC.F | 75.9 | 22.2